Calculated reactions, lowest barriers found (gas phase, no zero-point energy; reactants and products apart)

product, barrier, reaction energy (kcal/mol)

# CN(C)CC=O.O=CO
CN(C)CC(O)OC=O	10.2 ± 0.6	-13.4 ± 0.6  (addition)
CN(C)/C=C/OC(O)O	38.3 ± 0.6	5.7 ± 0.6  (addition)
C=O.CN(C)COC=O	53.6 ± 0.6	10.5 ± 0.6
CNC.O=CCOC=O	62.8 ± 0.7	7.5 ± 0.6
CN(C)CCOC(=O)O	71.3 ± 0.6	-22.7 ± 0.6  (addition)

* * *

# O=CCO.O=CO
O=COC(O)CO	11.9 ± 0.3	-12.3 ± 0.3  (addition)
O.O=CCOC=O	49.3 ± 0.3	0.4 ± 0.3

* * *

# CC(=O)[Si](C)(C)C.O=CO
CC(O)(OC=O)[Si](C)(C)C	7.3 ± 0.7	-11.0 ± 0.7  (addition)
C.CC(=O)[Si](C)(C)OC=O	45.6 ± 0.7	-25.8 ± 0.7
CC(=O)[Si](C)(C)OC(C)O	52.9 ± 0.7	-28.8 ± 0.7
C[C@@H](O)O[C@@]1(C)O[Si]1(C)C	62.1 ± 0.7	2.6 ± 0.7
CC(=O)[Si](C)(C)CC=O.O	77.1 ± 0.7	7.9 ± 0.7